Calculated reactions, lowest barriers found (gas phase, electronic energies; ±0.016 eV)

{
 "reactant": "C/C=C\\C=C\\C/C=C\\C",
 "reactions_ev": [
  {
   "product": "C=C/C=C\\CC/C=C\\C",
   "reaction_energy": 0.1,
   "barrier": 1.8,
   "type": "[1,5] hydrogen shift"
  },
  {
   "product": "C[C@H]1[C@H]2C[C@@H]2C=C[C@H]1C",
   "reaction_energy": 1.08,
   "barrier": 2.59
  }
 ]
}